Loss of propene, calculated (gas phase, electronic energies; products apart, ions in contact; closed-shell steps only)

(barrier, reaction energy; eV)
C=CCC[NH3+] → C=CC.C=[NH2+]: 1.45 ± 0.02, +1.12 ± 0.02
CC(C)OC(C)C[SiH3] → C=CC.CC(C)O[SiH3]: 1.61 ± 0.02, -0.19 ± 0.02
CCC[NH3+] → C=CC.[NH4+]: 2.42 ± 0.01, +0.71 ± 0.01
C=CCC(C)(N)/C=N\CC → C=C(N)/C=N\CC.C=CC: 2.43 ± 0.03, +0.79 ± 0.03
CC(C)C(C)(F)C=N → C/C(F)=C/N.C=CC: 2.72 ± 0.02, +1.20 ± 0.02
CCCCC(=C=O)C(C)C → C=CC.CCCCC#CO: 3.06 ± 0.02, +2.36 ± 0.02
CCCNC(C)(C)C → C=CC.CC(C)(C)N: 3.13 ± 0.02, +0.69 ± 0.02
C=CCC(=C)C(C)OC → C#CC(C)OC.C=CC: 3.18 ± 0.02, +1.64 ± 0.02
CCCN(C)CC#N → C=CC.CNCC#N: 3.41 ± 0.02, +0.87 ± 0.02
C=C(C)[C@H](S)O[C@H](C)P → C=CC.CC(P)OC=S: 3.46 ± 0.03, +0.74 ± 0.03
CCCC(=N)CCC → C=CC.CCCC=N: 3.52 ± 0.03, +1.19 ± 0.02